Calculated reactions, lowest barriers found (gas phase, no zero-point energy; reactants and products apart; closed-shell steps only; from a machine-learned potential)

reaction, reaction energy, barrier (kJ/mol)
C=CCCC(C)(C)C >> CC1CCC(C)(C)C1  -71 ± 1  381 ± 2
C=CCCC(C)(C)C >> C=C(C)C.C=CCC  93 ± 1  405 ± 8
C=CCCC(C)(C)C >> CC1(C)CCCCC1  -89 ± 1  438 ± 2
COC1=C(C)CCC1P >> CO[C@@]12P[C@@H]1CC[C@H]2C  -2 ± 3  218 ± 3
COC1=C(C)CCC1P >> COC1=CCC=C1C.P  73 ± 3  230 ± 3
COC1=C(C)CCC1P >> CC1(C)CCC(P)C1=O  -104 ± 3  325 ± 9
COC1=C(C)CCC1P >> CC/C(C)=C(\C=P)OC  57 ± 3  361 ± 3
CC1(OC(N)Br)CCC1 >> Br.CC1=CCC1.NC=O  82 ± 3  127 ± 3
CC1(OC(N)Br)CCC1 >> CC1(O)CCC1.N=CBr  70 ± 3  250 ± 3
CC1(OC(N)Br)CCC1 >> C=C(CCC)OC(N)Br  -17 ± 3  420 ± 3
CCC(=C=C(C)C)SC(C)C >> CC(C)=S.CCC#CC(C)C  89 ± 3  181 ± 3
CCC(=C=C(C)C)SC(C)C >> C=CC.CCC(=S)C=C(C)C  43 ± 3  186 ± 3
C=C(Cl)CNC.NC1C2=C1[SiH2]2 >> CNCC(C)(Cl)NC1C2=C1[SiH2]2  -99 ± 3  253 ± 3
C=C(OC=O)OC(C)CC >> CCC(C)OC(C)=O.[C-]#[O+]  -93 ± 2  148 ± 2
C=C(OC=O)OC(C)CC >> C/C=C\C.CC(=O)OC=O  -3 ± 2  163 ± 2
C=C(OC=O)OC(C)CC >> CCC(C)OC(=O)CC=O  -80 ± 2  167 ± 2
C=C(OC=O)OC(C)CC >> C=CCC.CC(=O)OC=O  3 ± 2  174 ± 2
C=C(OC=O)OC(C)CC >> C#COC(C)CC.O=CO  158 ± 2  233 ± 2
C=C(OC=O)OC(C)CC >> C/C=C\C.C=C(O)OC=O  71 ± 2  248 ± 2
C=NCSC(C)O >> C=NC.CC(O)=S  31 ± 2  169 ± 2
C=NCSC(C)O >> C=NCS.CC=O  73 ± 2  224 ± 2
C=NCSC(C)O >> CC1OCNCS1  -49 ± 2  226 ± 2
C=NCSC(C)O >> C=CSCN=C.O  74 ± 2  335 ± 2
O=C1C=CCO1 >> O=C=CCC=O  99 ± 1  229 ± 1
O=C1C=CCO1 >> C=CC1OC1=O  155 ± 1  285 ± 1
O=C1C=CCO1 >> O=C=C/C=C\O  122 ± 1  322 ± 1
O=C1C=CCO1 >> OC1=C=CCO1  255 ± 1  340 ± 1
O=C1C=CCO1 >> Oc1ccco1  53 ± 1  456 ± 1
C=C1NCPS1.N#CCCP >> N=C(CCP)CC1=NCPS1  -76 ± 3  75 ± 3
C=C1NCPS1.N#CCCP >> CC1(N=C=CCP)NCPS1  20 ± 3  152 ± 3
C=C1NCPS1.N#CCCP >> C=C1NCP(/N=C/CCP)S1  -70 ± 3  253 ± 3
C=C1NCPS1.N#CCCP >> C=C1NCP(C(=N)CCP)S1  -45 ± 3  311 ± 3
C/C(S)=C/C(O)C#CCl >> CC(=S)/C=C\C#CCl.O  13 ± 3  135 ± 3
C/C(S)=C/C(O)C#CCl >> CC(=S)CC(O)C#CCl  -15 ± 3  222 ± 3
C/C(S)=C/C(O)C#CCl >> C[C@@H](S)[C@H]1O[C@H]1C#CCl  45 ± 3  329 ± 3
NCSCC[BH2-][SH+]C1CSC1O >> NCSCC[BH2-][SH+]/C(=C\O)CS  -5 ± 4  273 ± 9
CCCC(C)(N=O)OC >> C=O.CCC/C(C)=N/O  -22 ± 3  184 ± 3
CCCC(C)(N=O)OC >> CCCC1(C)OC[NH+]1[O-]  53 ± 3  193 ± 9
CCCC(C)(N=O)OC >> CC[C@@H](N=O)[C@@H](C)OC  15 ± 3  375 ± 9